Easiest reactions found, calculated (gas phase, electronic energies; relative to separate molecules; products apart, ions in contact; closed-shell steps only)

# C=C=CCC=C.CP/C(O)=N\O

| product | barrier (kcal/mol) | reaction energy (kcal/mol) | kind |
|---|---|---|---|
| C=CC[C@H](C=C)[C@@](O)(N=O)PC | 38.3 ± 0.8 | -18.1 ± 0.8 | addition |
| C=CCC(C=C)O/C(=N/O)PC | 53.7 ± 0.8 | -26.3 ± 0.8 | addition |

# N[C@]12C[C@](Br)(C(O)=C=O)[C@H]1N2

| product | barrier (kcal/mol) | reaction energy (kcal/mol) | kind |
|---|---|---|---|
| NC1(Br)CC(C(O)=C=O)=CN1 | 11.6 ± 0.8 | -34.2 ± 0.8 |  |

# C=C=C=C(F)C(C)CC

| product | barrier (kcal/mol) | reaction energy (kcal/mol) | kind |
|---|---|---|---|
| CC#C/C(F)=C(\C)CC | 60.0 ± 0.6 | -13.7 ± 0.6 | [1,5] hydrogen shift |
| CC#CC1(F)[C@H](C)[C@H]1C | 73.4 ± 0.7 | -2.8 ± 0.6 |  |
| C=C=C1[C@H](C)[C@H](C)[C@H]1F | 76.7 ± 2.1 | -4.4 ± 0.6 |  |

# CCC(C)(O)N=O

| product | barrier (kcal/mol) | reaction energy (kcal/mol) | kind |
|---|---|---|---|
| C/C(O)=N/O.C=C | 41.7 ± 0.5 | +5.8 ± 0.5 | loss of ethylene |
| C[C@H]1N(O)[C@]1(C)O | 64.5 ± 2.1 | +9.3 ± 0.5 |  |
| C=C(CC)N=O.O | 74.4 ± 0.5 | +17.8 ± 0.5 | loss of water |
| C.CCC(=O)N=O | 94.1 ± 0.5 | +17.8 ± 2.1 | loss of methane |
| CC(C)(O)CN=O | 94.3 ± 2.1 | +6.3 ± 0.5 |  |
| CC.CC(=O)N=O | 94.3 ± 0.5 | +20.1 ± 2.1 | loss of ethane |

# C=C1CC(CO)=C(CO)S1

| product | barrier (kcal/mol) | reaction energy (kcal/mol) | kind |
|---|---|---|---|
| C=C1CC(CO)C(C[O-])=[S+]1 | 59.6 ± 0.7 | +47.6 ± 0.7 | [1,4] hydrogen shift |
| OCC1=C(CO)[C@H]2C[C@H]2S1 | 67.6 ± 2.1 | +7.2 ± 0.7 |  |
| C=C1CC(=C)/C(=C\O)S1.O | 68.8 ± 0.7 | +8.5 ± 0.7 | loss of water |
| C=C1CC=C(CO)S1.C=O | 74.1 ± 0.7 | +21.2 ± 0.7 | loss of formaldehyde |
| C=C1C[C@H](C=O)[C@@H](CO)S1 | 76.1 ± 0.7 | -9.3 ± 0.7 |  |
| C=C1CC(CO)=CS1.C=O | 85.4 ± 0.7 | +21.1 ± 0.7 | loss of formaldehyde |
| CC1=[S+][C-](CO)C2(CO2)C1 | 90.7 ± 0.7 | +42.6 ± 0.7 |  |

# CC/C=C1\CCN=C1C

| product | barrier (kcal/mol) | reaction energy (kcal/mol) | kind |
|---|---|---|---|
| CC/C=C1\CC=[NH+][C-]1C | 73.7 ± 0.6 | +36.8 ± 0.6 | [1,2] hydrogen shift |
| C/C=N\C(C)=C=CCC | 108.8 ± 0.6 | +37.0 ± 0.6 |  |

# O[C@H]1S[C@](O)(S)C1=C=S

| product | barrier (kcal/mol) | reaction energy (kcal/mol) | kind |
|---|---|---|---|
| OC(=[SH+])C(=C=S)C(O)[S-] | 21.9 ± 0.6 | +17.9 ± 0.6 | ring opening |
| O.O=C(S)C(=C=S)C=S | 21.9 ± 0.7 | -10.2 ± 0.7 | loss of water |
| OC(=S)C(=C=S)C(O)S | 29.2 ± 0.6 | -16.1 ± 0.7 |  |
| O/C=C1/C(=S)SC1(O)S | 32.0 ± 0.7 | -17.3 ± 0.6 | [1,3] shift of a group |
| O=C1SC(O)C1=C=S.S | 36.7 ± 0.6 | -2.0 ± 0.6 | loss of hydrogen sulfide |
| OC(=S)SC(O)C=C=S | 43.9 ± 0.7 | -10.5 ± 0.7 |  |

# C=COCl.CC(CF)N=S

| product | barrier (kcal/mol) | reaction energy (kcal/mol) | kind |
|---|---|---|---|
| CC(CF)[N+](=S)CC=O.[Cl-] | 19.7 ± 2.2 | -27.9 ± 2.1 |  |
| C/C(CF)=N\SCCOCl | 20.1 ± 2.1 | -44.2 ± 2.1 | addition |

# CSC1N=N1.OPC(F)N=S

| product | barrier (kcal/mol) | reaction energy (kcal/mol) | kind |
|---|---|---|---|
| CS[C@H]1NN1SN1[C@@H](F)P1O | 19.3 ± 2.1 | -30.0 ± 2.2 |  |

# COBCC(C)CNCS

| product | barrier (kcal/mol) | reaction energy (kcal/mol) | kind |
|---|---|---|---|
| COBCC(C)C[NH2+]C[S-] | 30.6 ± 0.7 | +17.7 ± 0.7 | [1,3] hydrogen shift |
| C=NCC(C)CBOC.S | 40.0 ± 0.7 | +16.6 ± 0.7 | loss of hydrogen sulfide |
| C=NCS.CCCBOC | 105.8 ± 0.7 | +22.6 ± 0.7 |  |

# CC[C@H]1CO[C@@H](O)C=N1

| product | barrier (kcal/mol) | reaction energy (kcal/mol) | kind |
|---|---|---|---|
| CCC(CO)/N=C\C=O | 47.4 ± 0.6 | +11.4 ± 0.6 |  |
| C=O.CC/C=N/C=C/O | 53.1 ± 0.7 | +32.1 ± 0.6 | retro-[4+2] cycloaddition |
| C=C.OC1CN=CCO1 | 59.7 ± 0.6 | +27.7 ± 0.6 | loss of ethylene |
| C/C=C\COC(O)C=N | 69.7 ± 0.6 | +17.2 ± 0.6 |  |
| C=C(CC)/N=C\C(O)O | 77.4 ± 0.6 | +10.1 ± 0.6 |  |
| CCC(C)/N=C\C(=O)O | 84.9 ± 2.1 | -14.0 ± 0.6 |  |
| CCC1COC=C=N1.O | 86.0 ± 0.6 | +58.1 ± 0.6 | loss of water |

# C#CCC(=S)Br.C1N[SiH2]CO1

| product | barrier (kcal/mol) | reaction energy (kcal/mol) | kind |
|---|---|---|---|
| C=C(CC(=S)Br)[SiH]1COCN1 | 40.8 ± 0.8 | -47.9 ± 0.8 | addition |